Ring closure (ring of 4): 6 computed examples (electronic energies, gas phase; machine-learned potential, ±0.02 eV)

(reaction energy, barrier; eV)
- BC(=C)/C=C/C → BC1=CC(C)C1: 0.40, 1.76
- C=C(O)C(=C)PC → CPC1=C(O)CC1: 0.16, 1.80
- C=C/C=C(\C)O[SiH3] → CC1(O[SiH3])C=CC1: 0.56, 1.99
- C=CC(=O)C(=N)Br → N=C(Br)C1=CCO1: 1.11, 2.34
- C=C(Br)C(=S)OC → COC1=C(Br)CS1: 0.52, 1.58
- O=CC/C([O-])=C\F → O=C1C[C@H]([O-])[C@H]1F: 0.59, 1.06